Computed reactions and their energies (gas phase, electronic energies; products apart; machine-learned potential, ±0.6 kcal/mol)

C=C(O)[C@@]1(C)C[C@H](N)O1
* C=C(O)C(C)=O.C=CN, ΔE = +5.2 kcal/mol  (retro-[2+2] cycloaddition)
* C=C(C)C(=C)O.NC=O, ΔE = -3.6 kcal/mol  (retro-[2+2] cycloaddition)
* C=C(O)C(C)(O)CC=N, ΔE = -3.0 kcal/mol
* CC(=O)[C@@]1(C)C[C@H](N)O1, ΔE = -9.7 kcal/mol  ([1,3] hydrogen shift)
* C=C(O)C(C)(C)OC=N, ΔE = -3.7 kcal/mol